Lowest calculated barriers found (gas phase, electronic energies; reactants and products apart; closed-shell steps only; from a machine-learned potential)

OC1=C2OCN2C=C1
- OC1=CC=NC12CO2: activation energy 98 ± 2 kJ/mol, energy change -81 ± 2 kJ/mol
- C=[N+]1C=CC(O)=C1[O-]: activation energy 137 ± 9 kJ/mol, energy change -60 ± 9 kJ/mol
- O=C1C=CN2COC12: activation energy 246 ± 2 kJ/mol, energy change -79 ± 2 kJ/mol

* * *

C[C@@](N)(O)[C@H](CN)CON=S
- C[C@@](N)(O)[C@H](CN)COS#N: activation energy 155 ± 9 kJ/mol, energy change -93 ± 3 kJ/mol
- CC(=N)C(CN)CON=S.O: activation energy 209 ± 3 kJ/mol, energy change +47 ± 3 kJ/mol
- C.NCC(CON=S)C(N)=O: activation energy 334 ± 3 kJ/mol, energy change -26 ± 3 kJ/mol

* * *

C=CC1CNO1.NCOCl
- ClOCNCCC1CNO1: activation energy 229 ± 3 kJ/mol, energy change -78 ± 3 kJ/mol
- C[C@@H](NCOCl)[C@@H]1CNO1: activation energy 264 ± 3 kJ/mol, energy change -80 ± 3 kJ/mol

* * *

CC(F)C(O)=S.F/C=C1\CC=N1
- C[C@@H](F)[C@@](O)([S-])[N+]1=CC/C1=C\F: activation energy 58 ± 4 kJ/mol, energy change +22 ± 4 kJ/mol
- C[C@@H](F)[C@@]1(O)S[C@@H]2CC(=N2)[C@@H]1F: activation energy 88 ± 4 kJ/mol, energy change +12 ± 4 kJ/mol
- C[C@@H](F)C(=O)S[C@@H](F)[C@@H]1CC=N1: activation energy 118 ± 4 kJ/mol, energy change -122 ± 4 kJ/mol
- C/C(F)=C(\O)SC(F)C1=NCC1: activation energy 180 ± 9 kJ/mol, energy change -61 ± 4 kJ/mol
- C[C@@H](F)C(=S)O[C@H]1CC(CF)=N1: activation energy 186 ± 4 kJ/mol, energy change -85 ± 4 kJ/mol
- OC(=S)[C@@H](F)C[C@@H]1CC(CF)=N1: activation energy 322 ± 4 kJ/mol, energy change -118 ± 4 kJ/mol